Easiest reactions found, calculated (gas phase, electronic energies; relative to the pair in contact; products in contact; closed-shell steps only; ±0.8 kcal/mol)

reactant: COC(=O)/C=C/SC.[CH2-]C#N
product: CO/C([O-])=C\C(CC#N)SC
barrier: 4 kcal/mol
reaction energy: -24 kcal/mol

reactant: COC(=O)/C=C/SC.[CH2-]C#N
product: COC(=O)C([CH-]SC)CC#N
barrier: 8 kcal/mol
reaction energy: -3 kcal/mol

reactant: COC(=O)/C=C/SC.[CH2-]C#N
product: CCC#N.COC(=O)/C=C/[S-]
barrier: 16 kcal/mol
reaction energy: -42 kcal/mol

reactant: COC(=O)/C=C/c1ccccc1.[Br-]
product: CBr.O=C([O-])/C=C/c1ccccc1
barrier: 69 kcal/mol
reaction energy: 17 kcal/mol

reactant: COC(=O)/C=C/B(O)O.[Cl-]
product: COC(=O)/C=C/[B-](O)(O)Cl
barrier: 9 kcal/mol
reaction energy: 6 kcal/mol

reactant: COC(=O)/C=C/B(O)O.[Cl-]
product: CCl.O=C([O-])/C=C/B(O)O
barrier: 39 kcal/mol
reaction energy: 24 kcal/mol